Calculated reactions (electronic energies, gas phase; reactants and products apart; from a machine-learned potential)

NC/C([SH:3])=[CH:4]/F.N[C:1]#[C:2]SCS → NCC(=[S:3])[CH:4](F)/[C:1](N)=[CH:2]/SCS (addition): broken S3–H5; formed C1–C4, C2–H5; Ea = 22 ± 1 kcal/mol   reaction energy -45 ± 1 kcal/mol

NC/C([SH:3])=[CH:4]/F.N[C:1]#[C:2]SCS → NCC(=[S:3])[CH:4](F)/[C:2](SCS)=[CH:1]/N (addition): broken S3–H5; formed C1–H5, C2–C4; Ea = 23 ± 1 kcal/mol   reaction energy -46 ± 1 kcal/mol

NC#[C:1]SCS.NC/[C:2](S)=[CH:3]/F → N[C][C@@:1]1(SCS)[C@@:2](S)(CN)[C@@H:3]1F ([2+1] cycloaddition): formed C1–C2, C1–C3; Ea = 33 ± 1 kcal/mol   reaction energy -1 ± 1 kcal/mol

NC#CSC[SH:1].NC/[C:2](S)=[CH:3]/F → NC#CSC[S:1][C:2](S)(CN)[CH2:3]F (addition): broken S1–H4; formed S1–C2, H4–C3; Ea = 44 ± 2 kcal/mol   reaction energy -21 ± 1 kcal/mol

NC/C([SH:3])=[CH:4]/F.SCS[C:2]#C[NH2:1] → NC[C-]([SH+:3][C:2](=C=[NH:1])SCS)[CH2:4]F (addition): broken N1–H5; formed C2–S3, H5–C4; Ea = 49 ± 1 kcal/mol   reaction energy +22 ± 1 kcal/mol

NC#CSC[SH:1].NC/[C:2](S)=[CH:3]/F → NC#CSC[S:1][C@@H:3](F)[C@H:2](S)CN (addition): broken S1–H4; formed S1–C3, H4–C2; Ea = 52 ± 1 kcal/mol   reaction energy -23 ± 1 kcal/mol

CCC/C(=C/[CH2:2]O)C(O)=[CH2:1] → CCCC(/C=[CH:2]/O)=C(\O)[CH3:1] ([1,5] hydrogen shift): broken C2–H3; formed C1–H3; Ea = 35 ± 1 kcal/mol   reaction energy -6 ± 1 kcal/mol

C=C(O)/C(=[CH:1]\CO)[CH2:2][CH2:3][CH3:4] → C=C(O)C([CH2:1]CO)=[CH2:2].[CH2:3]=[CH2:4] (loss of ethylene): broken C2–C3, C4–H5; formed C1–H5; Ea = 58 ± 1 kcal/mol   reaction energy +24 ± 1 kcal/mol

CCC/C(=C/[CH2:2]O)C(O)=[CH2:1] → CCCC(/C=[CH:2]/O)=C(/O)[CH3:1] ([1,5] hydrogen shift): broken C2–H3; formed C1–H3; Ea = 68 ± 2 kcal/mol   reaction energy -6 ± 1 kcal/mol

CCC/C(C(O)=[CH2:1])=[CH:2]/[CH2:3]O → CCCC1=C(O)[CH2:1][CH:3](O)[CH2:2]1 (rearrangement): broken C3–H4; formed C1–C3, C2–H4; Ea = 69 ± 1 kcal/mol   reaction energy -19 ± 1 kcal/mol

C=C(O)/C(CCC)=[CH:1]\[CH2:2][OH:3] → C=C(O)C(CCC)=[CH2:1].[CH2:2]=[O:3] (loss of formaldehyde): broken C1–C2, O3–H4; formed C1–H4; Ea = 91 ± 1 kcal/mol   reaction energy +18 ± 1 kcal/mol